Calculated barriers for different R in [R]C1C=CCC1 with phosphaethene (addition) (gas phase, electronic energies; relative to separate molecules; lowest routes found; from a machine-learned potential, ±3 kJ/mol)

R = 4-fluorophenyl: C=P.Fc1ccc(C2C=CCC2)cc1 → Fc1ccc([C@@H]2CC=C[C@H]2CP)cc1

barrier, reaction energy (kJ/mol)
R = acetoxy, 89, -106
R = methoxycarbonyl, 91, -106
R = 4-fluorophenyl, 88, -106
R = methoxy, 87, -108
R = cyano, 91, -109
R = carboxymethyl, 85, -107
R = dihydroxyboryl, 93, -102
R = ethynyl, 89, -110